Easiest reactions found, calculated (gas phase, no zero-point energy; closed-shell steps only; from a machine-learned potential, ±0.6 kcal/mol)

Reactant: CC#C/C(C#N)=C\C
Product: C=CC(=C=CC)C#N
Reaction energy: 3.1 kcal/mol
Barrier: 50.4 kcal/mol

---

Reactant: C=C(C)[C@H]1C=C(C)[C@@H](F)O1
Product: C[C@@]12C[C@@]3(C)[C@@H]1[C@H]3O[C@@H]2F
Reaction energy: 17.4 kcal/mol
Barrier: 63.6 kcal/mol